Cycloaddition, calculated barrier (gas phase, electronic energies; relative to separate molecules; machine-learned potential, ±4 kJ/mol)

(barrier; kJ/mol)
C=C/C=C/c1ccncc1.O=[O+][O-] | C=C/C=C/[C@@]12C=CN=C[C@@H]1OOO2 | 58
C=C(C)c1ccc(Cl)cc1.O=[O+][O-] | C=C(C)[C@@]12C=CC(Cl)=C[C@@H]1OOO2 | 52
C=C/C=C/c1ccc(N)cc1.O=[O+][O-] | C=C/C=C/[C@@]12C=CC(N)=C[C@@H]1OOO2 | 41
C=C/C=C/c1ccc(F)cc1.C=[N+](C)[O-] | C=C/C=C/C1=CC=C(F)[C@@H]2ON(C)C[C@H]12 | 99
C#[N+][O-].C=C/C=C\c1ccc(Cl)cc1 | C=C/C=C\C1=CC=C(Cl)[C@@H]2ON=C[C@H]12 | 86
C=C(C)c1ccc(OC)cc1.O=[O+][O-] | C=C(C)C1=CC=C(OC)[C@@H]2OOO[C@H]12 | 56